Loss of methanol, calculated barrier and reaction energy (gas phase, no zero-point energy; products apart; closed-shell steps only; ±0.03 eV)

barrier, reaction energy in eV
CCC(OC)/C(C)=C\S → CC/C=C(/C)C=S.CO: 1.45, 0.58
CO[C@@H](S)[C@H]1C[C@@H]1C → CO.C[C@H]1C[C@@H]1C=S: 1.77, 0.61
COC(O)N=C=S → CO.O=CN=C=S: 2.00, 0.46
COC(C)(N)C(C)(C)S → C=C(N)C(C)(C)S.CO: 2.42, 0.76
CO[C@@H](S)[C@@H](Cl)C=N → CO.N=CC(Cl)C=S: 1.69, 0.85
COC(C)(N)C(C)(C)S → CC(=N)C(C)(C)S.CO: 2.27, 0.61